Loss of ethane: 10 computed examples (gas phase, electronic energies; closed-shell steps only)

(barrier; kcal/mol)
CCOC(C)=C=CN → CC.CC(=O)C#CN: 71.4 ± 2.1
CCC(C)(S)SC → CC.CSC(C)=S: 76.6 ± 0.5
CCOC(OC)N(N)C[SiH3] → CC.COC1O[SiH2]CN1N: 76.8 ± 0.7
CCC(C)(O)N=C(C)C → CC.CC(=O)N=C(C)C: 83.4 ± 0.6
CCC(=O)N[SiH](C)NN → CC.C[SiH](N=C=O)NN: 86.0 ± 0.6
CCC(=O)N[SiH](C)NN → CC.C[SiH]1NNC(=O)N1: 87.9 ± 0.6
CC[C@@H](O)[C@H](C)CCCl → CC.CC(C=O)CCCl: 89.7 ± 0.6
CCOC(N)(CC)OCF → CC.CCOC(=N)OCF: 98.5 ± 0.7
CC[SiH2]C1=CCC1C → CC.CC1C=CC1=[SiH2]: 102.0 ± 0.6
C=C(CNCCC)OC → C=NCC(=C)OC.CC: 105.2 ± 0.6